Calculated reaction energies (gas phase, electronic energies; relative to separate molecules)

reaction, reaction energy (kcal/mol)
Nc1ccccc1.O=[O+][O-] >> N[C@@]12C=CC=C[C@@H]1OOO2  -25.7 ± 0.7
Nc1ccccc1.O=[O+][O-] >> N=C1C=CC=CC1OOO  -17.3 ± 0.7
Nc1ccccc1.O=[O+][O-] >> NC1=C[C@@H]2OOO[C@@H]2C=C1  -23.9 ± 0.7
Nc1ccccc1.O=[O+][O-] >> NC1=CC=C[C@@H]2OOO[C@H]12  -24.8 ± 0.7
Fc1ccc(-c2ccccc2)cc1.O=[O+][O-] >> Fc1ccc([C@@]23C=CC=C[C@@H]2OOO3)cc1  -20.9 ± 1.2
Fc1ccc(-c2ccccc2)cc1.O=[O+][O-] >> Fc1ccc(C2=C[C@@H]3OOO[C@@H]3C=C2)cc1  -21.6 ± 1.2
Fc1ccc(-c2ccccc2)cc1.O=[O+][O-] >> OOOc1ccccc1-c1ccc(F)cc1  -43.0 ± 1.1
Fc1ccc(-c2ccccc2)cc1.O=[O+][O-] >> OOOc1cccc(-c2ccc(F)cc2)c1  -45.0 ± 1.1
Fc1ccc(-c2ccccc2)cc1.O=[O+][O-] >> OOOc1ccc(-c2ccc(F)cc2)cc1  -44.7 ± 1.1
CC(C)(C)c1ccccc1.O=[O+][O-] >> CC(C)(C)[C@@]12C=CC=C[C@@H]1OOO2  -24.4 ± 0.6
CC(C)(C)c1ccccc1.O=[O+][O-] >> CC(C)(C)c1ccccc1OOO  -43.2 ± 0.5
CC(C)(C)c1ccccc1.O=[O+][O-] >> CC(C)(C)c1cccc(OOO)c1  -45.3 ± 0.5
O=C(O)c1ccccc1.O=[O+][O-] >> O=C(O)C1=CC=C[C@@H]2OOO[C@H]12  -21.4 ± 0.5
O=C(O)c1ccccc1.O=[O+][O-] >> O=C(O)C1=C[C@@H]2OOO[C@@H]2C=C1  -20.7 ± 0.6
O=C(O)c1ccccc1.O=[O+][O-] >> O=C(O)[C@@]12C=CC=C[C@@H]1OOO2  -16.8 ± 0.6
O=C(O)c1ccccc1.O=[O+][O-] >> O=C(O)c1ccc(OOO)cc1  -45.5 ± 0.5
O=C(O)c1ccccc1.O=[O+][O-] >> O=C(O)c1cccc(OOO)c1  -44.4 ± 0.5
O=C(O)c1ccccc1.O=[O+][O-] >> O=C(O)c1ccccc1OOO  -42.3 ± 0.5
C#CCc1ccccc1.O=[O+][O-] >> C1=C(Cc2ccccc2)OOO1  -63.4 ± 0.5
C#CCc1ccccc1.O=[O+][O-] >> C#CC[C@@]12C=CC=C[C@@H]1OOO2  -24.2 ± 0.5
C#CCc1ccccc1.O=[O+][O-] >> C#CCC1=C[C@@H]2OOO[C@@H]2C=C1  -23.0 ± 0.5
C#CCc1ccccc1.O=[O+][O-] >> C#CCc1cccc(OOO)c1  -44.5 ± 0.5
O=[O+][O-].c1ccc(-c2ccccc2)cc1 >> C1=C[C@@H]2OOO[C@@H]2C=C1c1ccccc1  -21.8 ± 0.7
O=[O+][O-].c1ccc(-c2ccccc2)cc1 >> C1=C[C@@H]2OOO[C@@H]2C(c2ccccc2)=C1  -22.6 ± 0.7
O=[O+][O-].c1ccc(-c2ccccc2)cc1 >> OOOc1ccccc1-c1ccccc1  -43.3 ± 0.6
O=[O+][O-].c1ccc(-c2ccccc2)cc1 >> OOOc1cccc(-c2ccccc2)c1  -45.0 ± 0.6
O=[O+][O-].c1ccc(-c2ccccc2)cc1 >> OOOc1ccc(-c2ccccc2)cc1  -44.7 ± 0.6
C=CCc1ccccc1.O=[O+][O-] >> c1ccc(CC2COOO2)cc1  -57.6 ± 0.6
C=CCc1ccccc1.O=[O+][O-] >> C=CC[C@@]12C=CC=C[C@@H]1OOO2  -24.3 ± 0.5
C=CCc1ccccc1.O=[O+][O-] >> C=CCC1=C[C@@H]2OOO[C@@H]2C=C1  -23.0 ± 0.5
FC(F)c1ccccc1.O=[O+][O-] >> FC(F)C1=CC=C[C@@H]2OOO[C@H]12  -22.5 ± 0.9
FC(F)c1ccccc1.O=[O+][O-] >> FC(F)[C@@]12C=CC=C[C@@H]1OOO2  -23.0 ± 0.9
FC(F)c1ccccc1.O=[O+][O-] >> FC(F)C1=C[C@@H]2OOO[C@@H]2C=C1  -22.0 ± 0.9
FC(F)c1ccccc1.O=[O+][O-] >> OOOC(F)(F)c1ccccc1  -53.1 ± 0.8
FC(F)c1ccccc1.O=[O+][O-] >> OOOc1ccccc1C(F)F  -43.6 ± 0.9
FC(F)c1ccccc1.O=[O+][O-] >> OOOc1cccc(C(F)F)c1  -44.5 ± 0.8